Calculated barriers for different R in [R]CC(=O)Cl with hydrazine (addition) (gas phase, no zero-point energy; relative to separate molecules; lowest routes found; machine-learned potential, ±0.6 kcal/mol)

R = propargyl: C#CCCC(=O)Cl.NN → C#CCCC(O)(Cl)NN

| R | barrier relative to R = H (kcal/mol) | reaction energy (kcal/mol) |
|---|---|---|
| tert-butyl | 5.4 | -10.9 |
| formyl | 1.7 | -13.9 |
| bromo | 2.7 | -16.1 |
| aminomethyl | 7.6 | -13.3 |
| vinyl | 2.9 | -13.7 |
| methylsulfinyl | 4.1 | -15.6 |
| H | 0.0 | -14.0 |
| ethyl | 2.9 | -13.3 |
| propargyl | 0.6 | -12.3 |
| chloromethyl | 4.3 | -11.9 |
| 4-aminophenyl | 1.7 | -11.0 |
(R = H: 27.0 kcal/mol)